Addition, calculated reaction energy and barrier (gas phase, no zero-point energy; relative to separate molecules; closed-shell steps only; ±4 kJ/mol)

reaction energy, barrier in kJ/mol
CN/C(O)=C\O.N#C[C@@H]1S[C@H]1F>>CN[C@@](O)(C=O)C(=N)[C@@H]1S[C@H]1F  -86  68
C#CC1CC1.CNC(S)C=O>>CNC(S)COC=C=C1CC1  16  206
C=C(Cl)C(C)=O.NCCCCP>>C=C(Cl)C(C)(O)NCCCCP  -40  140
C#CC(S)CC.NC(=S)CF>>C=C(SC(=N)CF)C(S)CC  -95  117
CNSC(F)=S.COC(O)N=N>>CNS[C@@](F)(S)O[C@H](N=N)OC  -9  160
C/C(F)=C(/C)S.Cc1n[nH]cc1Cl>>CC(=S)[C@@](C)(F)[C@@H]1NN=C(C)[C@H]1Cl  -16  129
C/C(F)=C(/C)S.Cc1n[nH]cc1Cl>>CC(=S)[C@@](C)(F)[C@@]1(C)NNC=C1Cl  54  132
C=C=C(Cl)SC.COC(=O)Br>>C#C[C@@](Cl)(SC)[C@@](O)(Br)OC  22  213
C=NC(F)CO.CC(=O)NCP>>CC(O)(C/N=C(\F)CO)NCP  -12  204
C/C(S)=C(\N)O.CC1=CC1(C)N>>C[C@@H]1[C@@H]([C@@](C)(S)C(=N)O)[C@]1(C)N  -197  119
C1=CNC1.COCC(C)O>>COCC(C)OC1CNC1  -74  261
C=CC(C)(C)N1SS1.ClC1=CCCS1>>C[C@@H](C(C)(C)N1SS1)[C@@]1(Cl)C=CCS1  -102  168
F/C=C1/OC1F.OC1CCO1>>FC[C@@]1(O[C@@H]2CCO2)O[C@@H]1F  -146  219
ClC1=CCSC1.O=C=C1CC1O>>O=C=C1C[C@@H]1O[C@@]1(Cl)CCSC1  -82  216
Cl/C=C\Cl.FC1=COCN1>>FC1=NCO[C@@H]1[C@@H](Cl)CCl  -191  120